Lowest calculated barriers found (gas phase, no zero-point energy; relative to separate molecules; products apart, ions in contact; closed-shell steps only; ±0.03 eV)

# C/N=N/C(C)(O)C=O
1. C/N=N/[C@]1(C)O[C@@H]1O; activation energy 2.35 eV, reaction energy 0.67 eV
2. C=NNC(C)(O)C=O; activation energy 3.01 eV, reaction energy 0.06 eV
3. C=N/N=C(\C)C=O.O; activation energy 3.52 eV, reaction energy 0.33 eV
4. C.C/N=N/C(=O)C=O; activation energy 4.25 eV, reaction energy 1.08 eV

# [O-][N+]([O-])=CC(F)c1cccs1
1. O=[N+]([O-])/C=C\c1cccs1.[F-]; activation energy 0.65 eV, reaction energy 0.12 eV
2. [O-]N(O)[C]C(F)c1cccs1; activation energy 2.38 eV, reaction energy 1.61 eV

# C=CCBC.CC/N=C(\N)S
1. CBC[C@H](C)[C@](N)(S)/N=C/C; activation energy 1.71 eV, reaction energy -0.74 eV
2. CBCCCC(N)(S)/N=C/C; activation energy 1.81 eV, reaction energy -0.68 eV

# CC1=C[C@H]([SiH3])C[C@H]1Br
1. Br.CC1=CCC([SiH3])=C1; activation energy 1.46 eV, reaction energy 0.67 eV
2. Br.CC1=CC([SiH3])C=C1; activation energy 1.63 eV, reaction energy 0.62 eV
3. CC1=C(Br)CC=C1.[SiH4]; activation energy 2.53 eV, reaction energy 1.21 eV
4. C/C(Br)=C(C)\C=C/[SiH3]; activation energy 4.28 eV, reaction energy 0.78 eV

# OCC(=S)CO.PC1=NCC1
1. OCC(CO)SN1CC=C1P; activation energy 1.40 eV, reaction energy -0.30 eV
2. OCC(CO)SPC1=NCC1; activation energy 1.65 eV, reaction energy -1.56 eV
3. CO.OCC(=S)PC1=NCC1; activation energy 2.79 eV, reaction energy -0.10 eV

# [CH2-]/C=C/C(N)C#N
1. C=C/C=C\N.[C-]#N; activation energy 0.55 eV, reaction energy -0.92 eV

# C=CSCCC.COP(C)C=O
1. CCCS[C@H]1C[C@H]2OP21(C)OC; activation energy 1.56 eV, reaction energy -0.34 eV
2. C=P[C@H](O)C[C@H](OC)SCCC; activation energy 2.47 eV, reaction energy 0.12 eV
3. C=CSCCCC(O)P(C)OC; activation energy 3.37 eV, reaction energy -0.65 eV

# C=C(O)C(CC)CCN
1. CCC(CCN)C(C)=O; activation energy 2.44 eV, reaction energy -0.59 eV
2. C/C(O)=C\CCN.C=C; activation energy 2.57 eV, reaction energy 1.08 eV
3. C=CC(CC)C(=C)O.N; activation energy 3.15 eV, reaction energy 0.64 eV
4. C=C=C(CC)CCN.O; activation energy 3.80 eV, reaction energy 1.15 eV
5. C=C=O.CCCCCN; activation energy 3.84 eV, reaction energy 0.71 eV
6. CC[C@H]1C[C@@H](N)[C@]1(C)O; activation energy 4.14 eV, reaction energy -0.01 eV
7. C=C(O)C(C)CC.C=N; activation energy 4.52 eV, reaction energy 0.85 eV